Computed reactions, easiest found (electronic energies, gas phase; reactants and products apart; closed-shell steps only; from a machine-learned potential)

reactant: CC1=C[C@H](F)[C@@]2(C)SNN=C12
product: CC1=C[C@H](F)[C@@]2(C)SN=[NH+][C-]12
barrier: 240 ± 3 kJ/mol
reaction energy: +82 ± 3 kJ/mol

reactant: CC1=C[C@H](F)[C@@]2(C)SNN=C12
product: C.CC1=CC(F)c2snnc21
barrier: 328 ± 3 kJ/mol
reaction energy: +14 ± 3 kJ/mol

reactant: CC1=C[C@H](F)[C@@]2(C)SNN=C12
product: CC1=C2NNSC2(C)C(F)=C1
barrier: 347 ± 4 kJ/mol
reaction energy: +66 ± 3 kJ/mol

reactant: C=C1CC1CP.O=C(Cl)SS
product: C[C@]1(SSC(=O)Cl)C[C@@H]1CP
barrier: 144 ± 3 kJ/mol
reaction energy: -165 ± 3 kJ/mol

reactant: C=C1CC1CP.O=C(Cl)SS
product: O[C@](Cl)(CC1=C[C@@H]1CP)SS
barrier: 179 ± 3 kJ/mol
reaction energy: +22 ± 3 kJ/mol

reactant: C=C1CC1CP.O=C(Cl)SS
product: O[C@](Cl)(CC1=C[C@H]1CP)SS
barrier: 183 ± 3 kJ/mol
reaction energy: +19 ± 3 kJ/mol

reactant: C=C1CC1CP.O=C(Cl)SS
product: OC(Cl)(CC1=C(CP)C1)SS
barrier: 183 ± 3 kJ/mol
reaction energy: +7 ± 3 kJ/mol

reactant: C=C1CC1CP.O=C(Cl)SS
product: O=C(Cl)SSC[C@H]1C[C@@H]1CP
barrier: 191 ± 3 kJ/mol
reaction energy: -154 ± 3 kJ/mol

reactant: C=C1CC1CP.O=C(Cl)SS
product: O=C(Cl)SSC[C@H]1C[C@H]1CP
barrier: 196 ± 9 kJ/mol
reaction energy: -150 ± 3 kJ/mol

reactant: C=C1CC1CP.O=C(Cl)SS
product: C=C1C[C@H]1CPO[C@H](Cl)SS
barrier: 253 ± 3 kJ/mol
reaction energy: -45 ± 3 kJ/mol

reactant: C=C1CC1CP.O=C(Cl)SS
product: C=C1C[C@H]1CPO[C@@H](Cl)SS
barrier: 259 ± 3 kJ/mol
reaction energy: -49 ± 3 kJ/mol

reactant: C/C=C(/O)PC.C/C=C\F
product: CPC(=O)[C@H](C)[C@@H](C)CF
barrier: 126 ± 3 kJ/mol
reaction energy: -147 ± 3 kJ/mol

reactant: C/C=C(/O)PC.C/C=C\F
product: CPC(=O)[C@H](C)[C@H](C)CF
barrier: 132 ± 3 kJ/mol
reaction energy: -142 ± 3 kJ/mol

reactant: C/C=C(/O)PC.C/C=C\F
product: CC[C@H](F)[C@H](C)/C(O)=P\C
barrier: 152 ± 3 kJ/mol
reaction energy: -118 ± 3 kJ/mol

reactant: C/C=C(/O)PC.C/C=C\F
product: C/P=C(/O)[C@H](C)[C@@H](C)CF
barrier: 158 ± 3 kJ/mol
reaction energy: -107 ± 3 kJ/mol

reactant: C/C=C(/O)PC.C/C=C\F
product: C/C=C(/OC(C)CF)PC
barrier: 236 ± 3 kJ/mol
reaction energy: -64 ± 3 kJ/mol

reactant: B/C=C(\Br)NO.CC(=S)n1ccnc1
product: B[C@H](/C(Br)=N\O)[C@@](C)(S)n1ccnc1
barrier: 118 ± 4 kJ/mol
reaction energy: -56 ± 4 kJ/mol

reactant: B/C=C(\Br)NO.CC(=S)n1ccnc1
product: B[C@H]1[C@H]2C=N[C@H](N2C(C)=S)[C@]1(Br)NO
barrier: 123 ± 4 kJ/mol
reaction energy: -23 ± 4 kJ/mol

reactant: B/C=C(\Br)NO.CC(=S)n1ccnc1
product: B[C@H](/C(Br)=N\O)[C@H]1CN=CN1C(C)=S
barrier: 140 ± 4 kJ/mol
reaction energy: -49 ± 4 kJ/mol

reactant: C=N/C(C)=C/C.OC1CC1(Cl)Cl
product: C=N[C@H](C)[C@@H](C)O[C@@H]1CC1(Cl)Cl
barrier: 237 ± 4 kJ/mol
reaction energy: -65 ± 4 kJ/mol

reactant: CSC(=C=O)/N=N/N=N/S
product: CS/C(C#[O+])=N\N=N\N[S-]
barrier: 214 ± 3 kJ/mol
reaction energy: +10 ± 3 kJ/mol